Loss of formaldehyde, calculated (electronic energies, gas phase; products apart, ions in contact; closed-shell steps only; ±0.03 eV)

(barrier, reaction energy; eV)
COCC#[N+]COC>>C=O.C=[N+]=CCOC  1.08  0.35
COP(C)(=O)OCBr>>C=O.COP(C)(=O)Br  2.44  1.00
CC(Cl)(CO)SCC(=O)O>>C=O.CC(Cl)SCC(=O)O  4.23  0.84
CCCOP(C)(=O)OC>>C=O.CCCO[PH](C)=O  4.28  2.03
COC1(Cl)C=C1C>>C=O.CC1=C(Cl)C1  2.32  0.87
COCCOP(C)(=O)OC>>C=O.COCCO[PH](C)=O  4.37  2.08